Loss of formic acid: 7 computed examples (electronic energies, gas phase; products apart, ions in contact; closed-shell steps only)

barrier, reaction energy in kcal/mol
- CSC(F)OC(O)O → CSC(O)F.O=CO: 36.6 ± 0.6, -0.9 ± 0.6
- C#CCCC(O)C(O)O → C#CCCCO.O=CO: 89.4 ± 0.4, 6.5 ± 0.4
- COC(O)OC=N → COC=N.O=CO: 54.8 ± 0.5, -1.6 ± 0.5
- OCCC(O)C(O)O → O=CO.OCCCO: 73.9 ± 0.3, 4.2 ± 0.3
- OC(O)C(O)CS → O=CO.OCCS: 86.8 ± 0.5, 5.3 ± 0.5
- CC(CBr)(CCN)OCO → CC(CBr)CCN.O=CO: 88.1 ± 2.1, -9.2 ± 0.7
- O=[N+]([O-])C=[OH+] → N#[O+].O=CO: 8.5 ± 0.4, -62.0 ± 0.4